Isomers by computed energy, kcal/mol (gas phase, no zero-point energy; best shapes found; from a machine-learned potential, ±0.6 kcal/mol)

NC(N)=C1OCC1=S < N=C(N)C1=C(S)CO1 < NC(N)=C1[C]SCO1
0, 8, 14

C[C@H]1CN2CC[C@@H]1N2 < CC1=CCCN(N)C1 < C=C/C=C(/C)CNN
0, 2, 18